Calculated reaction energies (gas phase, electronic energies; products apart; closed-shell steps only; from a machine-learned potential, ±0.7 kcal/mol)

{"reactant": "C=C1CN(C)[C@@H]2[C@H]1O[C@H]2O", "reactions_kcal_mol": [{"product": "C=C1CN(C)[C@@H](C=O)[C@H]1O", "reaction_energy": -9}]}
{"reactant": "O=C(O)CCC(=O)C(O)O", "reactions_kcal_mol": [{"product": "O.O=CC(=O)CCC(=O)O", "reaction_energy": 15, "type": "loss of water"}, {"product": "O=C1CCC(O)(C(O)O)O1", "reaction_energy": 0}, {"product": "OC(O)C1=CCC(O)(O)O1", "reaction_energy": 22}, {"product": "OC1=CCC(O)(C(O)O)O1", "reaction_energy": 25}, {"product": "OC(O)=C1CCC(O)(O)O1", "reaction_energy": 22}, {"product": "O=C(O)C/C=C(/O)C(O)O", "reaction_energy": 13, "type": "[1,3] hydrogen shift"}]}
{"reactant": "COC(O)C(=O)CC(F)F", "reactions_kcal_mol": [{"product": "COC(O)(C=O)CC(F)F", "reaction_energy": 4}, {"product": "CO.O=CC(=O)CC(F)F", "reaction_energy": 19, "type": "loss of methanol"}, {"product": "C=O.O/C=C(\\O)CC(F)F", "reaction_energy": 24, "type": "loss of formaldehyde"}, {"product": "COC(O)/C(O)=C/C(F)F", "reaction_energy": 10, "type": "[1,3] hydrogen shift"}, {"product": "CO/C(O)=C(/O)CC(F)F", "reaction_energy": 11, "type": "[1,3] hydrogen shift"}, {"product": "CO/C(O)=C(\\O)CC(F)F", "reaction_energy": 11, "type": "[1,3] hydrogen shift"}]}
{"reactant": "C=C(O)C(=O)/C(=C\\CBr)CC", "reactions_kcal_mol": [{"product": "CCC1=C[C@H](Br)[C@@](C)(O)C1=O", "reaction_energy": -18}, {"product": "CC[C@]1(/C=C/Br)C[C@H](O)C1=O", "reaction_energy": 14}, {"product": "CC/C(=C/CBr)C(=O)C(C)=O", "reaction_energy": -2, "type": "[1,3] hydrogen shift"}]}